Computed reactions, easiest found (gas phase, no zero-point energy; reactants and products apart; from a machine-learned potential, ±0.6 kcal/mol)

From Oc1ccco1.SN1CC1(S)Cl
1. O[C@@]1(SN2C[C@]2(S)Cl)C=CCO1; barrier 20 kcal/mol; ΔE -11 kcal/mol
From C=C(P)C(C)(S)NC#N
1. C/C(S)=C(\P)CN=C=N; barrier 37 kcal/mol; ΔE +2 kcal/mol
2. C=C(P)C(C)=S.N=C=N; barrier 39 kcal/mol; ΔE +15 kcal/mol
3. C=C(P)C(C)=S.N#CN; barrier 43 kcal/mol; ΔE +12 kcal/mol
4. C=C(P)/C(C)=N/C#N.S; barrier 47 kcal/mol; ΔE +9 kcal/mol
5. C=C(P)C(=C)S.N=C=N; barrier 52 kcal/mol; ΔE +19 kcal/mol
From C=CC(CS)CC(C)=O
1. C=C[C@@H]1CS[C@@](C)(O)C1; barrier 37 kcal/mol; ΔE -7 kcal/mol
2. C/C=C/CC(C)=O.C=S; barrier 42 kcal/mol; ΔE +26 kcal/mol
3. C=C1CC(CS)CCO1; barrier 63 kcal/mol; ΔE +1 kcal/mol
4. CC1=C[C@@H](CS)[C@H](C)O1; barrier 68 kcal/mol; ΔE -5 kcal/mol
5. C=CC(CS)CC(=C)O; barrier 71 kcal/mol; ΔE +11 kcal/mol
6. C=CC(/C=C(/C)O)CS; barrier 72 kcal/mol; ΔE +12 kcal/mol
7. C=CCCC(C)=O.C=S; barrier 85 kcal/mol; ΔE +27 kcal/mol
From NN1C=C1Cl
1. NC1N=C1Cl; barrier 35 kcal/mol; ΔE -57 kcal/mol
2. NC1(Cl)C=N1; barrier 36 kcal/mol; ΔE -56 kcal/mol